Isomers by computed energy, kcal/mol (gas phase, electronic energies; best shapes found)

CC(N)NC(=O)O < CC(N)N=C(O)O < CC(N)OC(=N)O < CC([NH3+])/N=C(\[O-])O
0, 17 ± 1, 20 ± 1, 40 ± 1

---

NCC1(Cl)C=P1 < PC1(Cl)C=NC1 ≈ P=C1CNC1Cl < Cl[C@@]12CN[C@@H]1P2 < Cl[C@H]1P[C@@]12CN2 < ClC1=[PH]=CNC1
0, 3 ± 1, 3 ± 1, 7 ± 1, 14 ± 1, 32 ± 2